Calculated reactions, lowest barriers found (gas phase, no zero-point energy; reactants and products apart; closed-shell steps only; from a machine-learned potential)

From C=CC(Br)(CC)SC=O
1. C/C=C(/Br)CC.O=C=S; Ea = 39.9 ± 0.6 kcal/mol; ΔE = -17.2 ± 0.6 kcal/mol
2. C/C=C(\Br)CC.O=C=S; Ea = 40.0 ± 0.6 kcal/mol; ΔE = -18.6 ± 0.6 kcal/mol
3. CC/C(Br)=C/COC=S; Ea = 40.3 ± 0.6 kcal/mol; ΔE = 5.7 ± 0.6 kcal/mol  ([3,3] sigmatropic shift)
4. Br.C=C/C(=C/C)SC=O; Ea = 45.7 ± 0.6 kcal/mol; ΔE = 12.6 ± 0.7 kcal/mol  (loss of hydrogen bromide)
5. C=C/C(Br)=C/C.OC=S; Ea = 50.4 ± 0.6 kcal/mol; ΔE = 17.2 ± 0.6 kcal/mol
From C=N[C@]1(N)[C@@H]2[C@@H](C)[C@H]21
1. C[C@H]1[C@H]2CN=C(N)[C@@H]12; Ea = 26.9 ± 0.6 kcal/mol; ΔE = -57.6 ± 0.6 kcal/mol  ([1,3] shift of a group)
2. C=NC(=N)[C@@H]1C[C@@H]1C; Ea = 28.4 ± 0.6 kcal/mol; ΔE = -34.2 ± 0.6 kcal/mol
3. C=N/C(N)=C/C=C/C; Ea = 28.7 ± 0.6 kcal/mol; ΔE = -40.5 ± 0.6 kcal/mol
From C=CC(C)(N)C1=C(O)CC1
1. C[C@@H]1[C@@]2(CCC2=O)[C@]1(C)N; Ea = 30.2 ± 0.7 kcal/mol; ΔE = -9.0 ± 0.7 kcal/mol
2. C[C@@H]1[C@@](C)(N)[C@@]12CCC2=O; Ea = 30.4 ± 0.7 kcal/mol; ΔE = -8.5 ± 0.7 kcal/mol
3. C=CC(C)(N)C(=C)C(=C)O; Ea = 41.6 ± 0.7 kcal/mol; ΔE = -0.7 ± 0.7 kcal/mol  (ring opening)
4. C/C(N)=C1\CC=C1O.C=C; Ea = 85.7 ± 0.8 kcal/mol; ΔE = 23.9 ± 0.7 kcal/mol  (loss of ethylene)
From C/C=C1\CCCN1C
1. CCC1=[N+](C)[CH-]CC1; Ea = 80.1 ± 0.6 kcal/mol; ΔE = 32.7 ± 0.6 kcal/mol  ([1,4] hydrogen shift)
2. C=CC/C(CC)=N/C; Ea = 81.1 ± 2.1 kcal/mol; ΔE = 13.0 ± 0.6 kcal/mol
From C[O+]1CC1(C)C
1. CC/C(C)=[O+]\C; Ea = 39.1 ± 0.2 kcal/mol; ΔE = -24.9 ± 0.2 kcal/mol
2. CC[O+]=C(C)C; Ea = 63.3 ± 0.2 kcal/mol; ΔE = -29.6 ± 0.2 kcal/mol
From C=C=C(O)CS.COC1(S)C=C1
1. C#C[C@@](O)(CS)[C@@H]1C[C@]1(S)OC; Ea = 19.9 ± 0.8 kcal/mol; ΔE = -47.7 ± 0.8 kcal/mol  (addition)
2. C=C=C(CS)O[C@@H]1C[C@]1(S)OC; Ea = 46.3 ± 0.8 kcal/mol; ΔE = -37.8 ± 0.8 kcal/mol  (addition)
From C[C@@H]1C[C@@](N)(Cl)SCC1=O
1. CC1CC(=N)SCC1=O.Cl; Ea = 19.6 ± 0.7 kcal/mol; ΔE = 12.5 ± 0.7 kcal/mol  (loss of hydrogen chloride)
2. CC(CC(=N)Cl)C(=O)CS; Ea = 51.4 ± 0.7 kcal/mol; ΔE = 10.5 ± 0.7 kcal/mol
3. C[C@@H]1C[C@]2(Cl)N[C@@]1(O)CS2; Ea = 59.8 ± 0.7 kcal/mol; ΔE = 4.1 ± 0.7 kcal/mol
4. CC(/C=C(/N)Cl)C(=O)CS; Ea = 62.9 ± 0.7 kcal/mol; ΔE = 19.7 ± 0.7 kcal/mol
5. CC1=C(O)CSC(N)(Cl)C1; Ea = 78.7 ± 0.7 kcal/mol; ΔE = 11.2 ± 0.7 kcal/mol  ([1,3] hydrogen shift)
From N=C1OCSC1(F)F
1. F[C@@]12N[C@]1(F)OCS2; Ea = 66.3 ± 0.6 kcal/mol; ΔE = 30.8 ± 0.6 kcal/mol
2. N#CC(F)(F)SCO; Ea = 70.6 ± 0.6 kcal/mol; ΔE = 9.1 ± 0.6 kcal/mol
3. C=S.O=C1NC1(F)F; Ea = 73.7 ± 0.7 kcal/mol; ΔE = 49.9 ± 0.6 kcal/mol
4. NC(OC=S)=C(F)F; Ea = 87.6 ± 0.6 kcal/mol; ΔE = 20.6 ± 0.6 kcal/mol
5. N#COCSC(F)F; Ea = 103.3 ± 0.6 kcal/mol; ΔE = 16.7 ± 0.6 kcal/mol
From CC(C)C(=S)C(C)Cl
1. C/C(Cl)=C(\S)C(C)C; Ea = 51.3 ± 0.6 kcal/mol; ΔE = 1.7 ± 0.6 kcal/mol
2. CC(C)=C(S)C(C)Cl; Ea = 51.6 ± 0.6 kcal/mol; ΔE = 0.8 ± 0.6 kcal/mol
3. C=CC(=S)C(C)C.Cl; Ea = 55.6 ± 0.6 kcal/mol; ΔE = 16.8 ± 0.6 kcal/mol  (loss of hydrogen chloride)
From CCC([SiH3])S
1. CCC1[SiH2]S1.[H][H]; Ea = 60.1 ± 0.4 kcal/mol; ΔE = 15.1 ± 0.3 kcal/mol  (loss of hydrogen)
2. CCC[SiH2]S; Ea = 63.6 ± 0.3 kcal/mol; ΔE = -25.9 ± 0.4 kcal/mol
3. C/C=C\[SiH3].S; Ea = 67.3 ± 0.4 kcal/mol; ΔE = 19.9 ± 0.3 kcal/mol  (loss of hydrogen sulfide)
4. CCC=S.[SiH4]; Ea = 75.3 ± 0.3 kcal/mol; ΔE = 27.9 ± 0.3 kcal/mol
5. CCC=[SiH2].S; Ea = 80.4 ± 0.4 kcal/mol; ΔE = 39.3 ± 0.3 kcal/mol  (loss of hydrogen sulfide)
6. SC1CC[SiH2]1.[H][H]; Ea = 85.6 ± 0.3 kcal/mol; ΔE = 30.4 ± 0.3 kcal/mol  (loss of hydrogen)
7. CCC(=[SiH2])S.[H][H]; Ea = 99.0 ± 0.4 kcal/mol; ΔE = 52.4 ± 0.3 kcal/mol  (loss of hydrogen)
From C=C(O)C(F)=C=O
1. O=C1CC(O)=C1F; Ea = 16.1 ± 0.5 kcal/mol; ΔE = -13.1 ± 0.5 kcal/mol  (ring closure (ring of 4))
2. CC(=O)C(F)=C=O; Ea = 52.5 ± 0.5 kcal/mol; ΔE = -14.4 ± 0.5 kcal/mol  ([1,3] hydrogen shift)
3. C=C=O.O=C=CF; Ea = 61.1 ± 0.5 kcal/mol; ΔE = 20.6 ± 0.5 kcal/mol  (loss of ketene)
4. C=C=O.OC#CF; Ea = 68.6 ± 0.5 kcal/mol; ΔE = 56.1 ± 0.5 kcal/mol  (loss of ketene)
5. C=C1OC(O)=C1F; Ea = 73.4 ± 0.6 kcal/mol; ΔE = 17.1 ± 0.5 kcal/mol
From C=NC(CC)C(=N)O
1. CCC1NCOC1=N; Ea = 34.0 ± 0.6 kcal/mol; ΔE = -5.8 ± 0.6 kcal/mol
2. C=NC(CC)C(N)=O; Ea = 34.8 ± 0.6 kcal/mol; ΔE = -12.4 ± 0.6 kcal/mol  ([1,3] hydrogen shift)
3. C#N.CC/C=C(/N)O; Ea = 57.0 ± 0.6 kcal/mol; ΔE = 15.8 ± 0.6 kcal/mol  (loss of hydrogen cyanide)
4. CC/C=N/C.N=C=O; Ea = 59.0 ± 0.6 kcal/mol; ΔE = 3.2 ± 0.6 kcal/mol  (loss of isocyanic acid)
5. C/N=C/C(=N)O.C=C; Ea = 60.9 ± 0.6 kcal/mol; ΔE = 25.7 ± 0.6 kcal/mol  (loss of ethylene)
6. CCC1=NCNC1O; Ea = 61.0 ± 0.6 kcal/mol; ΔE = -3.1 ± 0.6 kcal/mol